Calculated start, saddle point and product (gas phase, no zero-point energy; machine-learned potential, ±0.6 kcal/mol)

BrC1(Br)CC2CC=C21 → C=CC1=CCC1(Br)Br (ring opening)

Start (Å)
Br 1.3 2.8 0.3
C 0.6 1.3 -0.6
Br 0.8 1.4 -2.6
C -0.9 1.0 -0.1
C -0.3 -0.0 0.9
C -0.3 -1.6 0.6
C 0.8 -1.3 -0.3
C 0.9 -0.0 0.0
H -1.5 0.5 -0.9
H -1.4 1.8 0.3
H -0.3 0.3 1.9
H -1.2 -1.9 0.1
H -0.2 -2.2 1.5
H 1.2 -1.9 -1.1

Saddle point (Å), 26 kcal/mol above the start
Br 1.4 2.8 0.0
C 0.4 1.3 -0.7
Br 0.5 1.3 -2.6
C -1.0 1.2 -0.0
C -0.4 0.1 0.8
C -0.1 -1.9 0.4
C 1.1 -1.3 -0.1
C 0.7 0.0 0.0
H -1.8 0.9 -0.7
H -1.4 2.1 0.5
H -0.5 0.0 1.9
H -1.0 -1.8 -0.2
H -0.1 -2.8 1.0
H 1.9 -1.8 -0.5

Product (Å), -32 kcal/mol from the start
Br 1.7 2.4 -0.3
C 0.2 1.2 -0.7
Br 0.1 1.0 -2.6
C -1.2 1.7 -0.0
C -1.1 0.3 0.7
C 0.6 -2.4 0.5
C 1.0 -1.2 0.1
C 0.1 -0.0 0.1
H -2.0 1.8 -0.7
H -1.1 2.5 0.6
H -1.7 -0.2 1.4
H -0.4 -2.6 0.7
H 1.4 -3.2 0.5
H 2.0 -1.0 -0.2

Bond lengths, start to saddle to product (Å; atoms in order): C5–C6 1.56, 2.08, 3.23